Computed reactions and barriers (gas phase, no zero-point energy; reactants and products apart; machine-learned potential)

CC(=O)[C:3](C)=[S:4].N1=[CH:2]C1=[S:1] → CC(=O)[C@:3]1(C)[S:1]C2=N[C@H:2]2[S:4]1 ([4+2] cycloaddition): formed S1–C3, C2–S4; reaction energy -23.3 ± 0.7 kcal/mol, activation energy 3.2 ± 0.7 kcal/mol

CC(=S)[C:3](C)=[O:4].N1=[CH:2]C1=[S:1] → CC(=S)[C@:3]1(C)[S:1]C2=N[C@@H:2]2[O:4]1 ([4+2] cycloaddition): formed S1–C3, C2–O4; reaction energy -1.1 ± 0.7 kcal/mol, activation energy 10.0 ± 0.7 kcal/mol

C1=N[C:2]1=[S:1].CC(=O)C([CH3:3])=[S:4] → CC(=O)C(=[CH2:3])[S:4][C:2]1([SH:1])C=N1 (addition): broken C3–H5; formed S1–H5, C2–S4; reaction energy -15.9 ± 0.7 kcal/mol, activation energy 17.7 ± 0.7 kcal/mol

CC(=S)[C:3](C)=[O:4].N1=[CH:2]C1=[S:1] → CC(=S)[C@@:3]1(C)[C@H:2]2N=C2[S:1][O:4]1 ([4+2] cycloaddition): formed S1–O4, C2–C3; reaction energy 10.8 ± 0.7 kcal/mol, activation energy 33.5 ± 0.7 kcal/mol

CC[C@:1]1([C@@H](C)Br)N=[CH:2]1 → CC[C@@H:1]([N+]#[C-:2])[C@@H](C)Br (rearrangement): broken C1–C2, C2–H3; formed C1–H3; reaction energy -19.6 ± 0.6 kcal/mol, activation energy 41.3 ± 0.6 kcal/mol

CC[C@@:1]1([C@@H](C)Br)[CH:2]=[N:3]1 → CC[C@H:1]([C@@H](C)Br)[C:2]#[N:3] (rearrangement): broken C1–N3, C2–H4; formed C1–H4; reaction energy -40.8 ± 0.6 kcal/mol, activation energy 43.6 ± 2.1 kcal/mol

CC[C@@]1([C@@H:1]([CH3:2])[Br:3])C=N1 → CCC1([CH:1]=[CH2:2])C=N1.[BrH:3] (loss of hydrogen bromide): broken C1–Br3, C2–H4; formed Br3–H4; reaction energy 22.7 ± 0.6 kcal/mol, activation energy 50.7 ± 0.6 kcal/mol

CC[C@@]1([C@@H:1]([CH3:2])[Br:3])C=N1 → CCC1([CH2:1][CH2:2][Br:3])C=N1 (rearrangement): broken C1–Br3, C2–H4; formed C1–H4, C2–Br3; reaction energy 1.7 ± 0.6 kcal/mol, activation energy 72.5 ± 0.6 kcal/mol

COC1=C(C(C)C)[CH2:1][SiH2:2]1 → COC(C(C(C)C)=[CH2:1])=[SiH2:2] (ring opening): broken C1–Si2; reaction energy 28.7 ± 0.6 kcal/mol, activation energy 42.3 ± 0.7 kcal/mol

CC(C)[C:3]1=C([O:2][CH3:1])[SiH2]C1 → CC(C)[C:3]1([CH3:1])C[SiH2]C1=[O:2] ([1,3] shift of a group): broken C1–O2; formed C1–C3; reaction energy -14.2 ± 0.6 kcal/mol, activation energy 66.0 ± 2.1 kcal/mol

CC(C)C1=[C:2]([O:1]C)[SiH2:4][CH2:3]1 → CC(C)C1=[C:2]([SiH2:4][O:1]C)[CH2:3]1 (rearrangement): broken O1–C2, C3–Si4; formed O1–Si4, C2–C3; reaction energy -4.0 ± 0.6 kcal/mol, activation energy 90.6 ± 0.7 kcal/mol

COC1=C([CH:1](C)C)[CH2:2][SiH2:3]1 → COC(C(=[C:1](C)C)[CH3:2])=[SiH2:3] (rearrangement): broken C1–H4, C2–Si3; formed C2–H4; reaction energy 28.6 ± 0.6 kcal/mol, activation energy 102.1 ± 2.1 kcal/mol

COC1=[C:1]([CH:2](C)C)[CH2:3][SiH2]1 → COC([SiH2][CH3:3])=[C:1]=[C:2](C)C (rearrangement): broken C1–C3, C2–H4; formed C3–H4; reaction energy 7.9 ± 0.6 kcal/mol, activation energy 106.2 ± 0.6 kcal/mol

C/C=C(/C[SH:1])[C:2](C)=[NH:3] → C/C=C1/C[S:1][C:2]1(C)[NH2:3] (rearrangement): broken S1–H4; formed S1–C2, N3–H4; reaction energy -0.1 ± 0.6 kcal/mol, activation energy 30.1 ± 0.6 kcal/mol

CC(/C(=C\[CH3:1])CS)=[NH:2] → C/C(=C(/C=[CH2:1])CS)[NH2:2] ([1,5] hydrogen shift): broken C1–H3; formed N2–H3; reaction energy 0.6 ± 0.6 kcal/mol, activation energy 30.3 ± 0.6 kcal/mol

CC(=N)/[C:2](C[SH:3])=[CH:1]\C → CC(=N)[C:2]1([CH2:1]C)C[S:3]1 (rearrangement): broken S3–H4; formed C1–H4, C2–S3; reaction energy -5.4 ± 0.6 kcal/mol, activation energy 52.8 ± 0.6 kcal/mol

CC(=N)/C(=C\[CH3:1])[CH2:2][SH:3] → CC(=N)C(C=[CH2:1])=[CH2:2].[SH2:3] (loss of hydrogen sulfide): broken C1–H4, C2–S3; formed S3–H4; reaction energy 18.7 ± 0.6 kcal/mol, activation energy 65.4 ± 0.6 kcal/mol

C1=N[CH:2]([F:1])[CH2:3]N1 → [FH:1].c1n[cH:2][cH:3][nH]1 (loss of hydrogen fluoride): broken F1–C2, C3–H4; formed F1–H4; reaction energy -6.0 ± 0.4 kcal/mol, activation energy 44.2 ± 0.4 kcal/mol

C1N[CH:3]=N[CH:2]1[F:1] → C1N[CH:3]([F:1])N=[CH:2]1 ([1,3] shift of a group): broken F1–C2; formed F1–C3; reaction energy 3.7 ± 0.4 kcal/mol, activation energy 50.1 ± 0.4 kcal/mol

C1=N[CH:2]([F:1])C[NH:3]1 → C1=[N:3]C[CH:2]=N1.[FH:1] (loss of hydrogen fluoride): broken F1–C2, N3–H4; formed F1–H4; reaction energy 10.5 ± 0.4 kcal/mol, activation energy 58.9 ± 0.4 kcal/mol

F[CH:1]1C[NH:2]C=N1 → F[C:1]1=NC=[N:2]C1.[H:3][H:4] (loss of hydrogen): broken C1–H3, N2–H4; formed H3–H4; reaction energy 29.9 ± 0.4 kcal/mol, activation energy 73.3 ± 0.4 kcal/mol

F[CH:1]1N=C[NH:3][CH2:2]1 → F/[C:1](=N/C=[NH:3])[CH3:2] (rearrangement): broken C1–H4, C2–N3; formed C2–H4; reaction energy 5.3 ± 0.4 kcal/mol, activation energy 82.4 ± 0.4 kcal/mol

C=C(C)[C:1]1=C[O:2][CH2:3]C1C → C=C(C)[C@@:1]1(C=[O:2])[C@H](C)[CH2:3]1 ([1,3] shift of a group): broken O2–C3; formed C1–C3; reaction energy 9.6 ± 0.4 kcal/mol, activation energy 55.0 ± 0.4 kcal/mol

C=C(C)C1=C[O:1][CH2:2][CH:3]1C → C=C(C)C(C=[O:1])=[C:3](C)[CH3:2] (rearrangement): broken O1–C2, C3–H4; formed C2–H4; reaction energy 1.8 ± 0.4 kcal/mol, activation energy 66.2 ± 0.4 kcal/mol